Loss of water, calculated (electronic energies, gas phase; products apart; closed-shell steps only)

barrier, reaction energy in kcal/mol
- CCNC(O)(O)S → CCNC(=O)S.O: 37.2 ± 0.5, -9.6 ± 0.5
- C/C=C(\NO)C(C)F → C=CC(=N)C(C)F.O: 44.6 ± 2.1, -25.9 ± 0.6
- CCC(C)/C(O)=C(/O)S → CCC(C)C(O)=C=S.O: 47.3 ± 0.6, 25.9 ± 0.6
- COC(C)(O)N[SiH2]C → CO/C(C)=N\[SiH2]C.O: 52.6 ± 0.6, 11.5 ± 0.6
- CPCC(=S)/C(O)=N/S → CPCC(=S)C#[N+][S-].O: 52.8 ± 0.7, 29.6 ± 0.6
- CC/C(C)=N\C(C)(C)O → C/C=C(\C)N=C(C)C.O: 55.1 ± 0.6, 12.4 ± 0.6
- CC/C(C)=N\C(C)(C)O → C=C(C)/N=C(/C)CC.O: 57.5 ± 0.6, 13.2 ± 0.6
- O=C(O)NC(=O)NC1CC1 → O.O=C=NC(=O)NC1CC1: 63.2 ± 0.7, 26.5 ± 0.7
- CN(O)C(=N)C(C)(C)O → C=NC(=N)C(C)(C)O.O: 63.3 ± 0.6, -21.7 ± 0.6
- C/C=C(/O)[C@@H]1CO[C@H](O)C1 → CC#C[C@@H]1CO[C@H](O)C1.O: 86.3 ± 0.4, 26.4 ± 0.4